Hydrogen shift, calculated (electronic energies, gas phase; closed-shell steps only)

(reaction energy; kJ/mol)
C1C[C@H]2CO[C@@H](C1)N2>>[CH-]1O[C@H]2CCC[C@@H]1[NH2+]2  334 ± 2
S/C=C1\C=NN=C(Cl)N1>>SCc1cnnc(Cl)n1  -52 ± 3
CC1NC(C(=O)ON)=CCO1>>CC1=[NH+]/C(=C(\[O-])ON)CCO1  54 ± 3
CC1CNCS1>>C[C-]1C[NH2+]CS1  294 ± 2
CC1CN(C#N)CCN1>>CC1CN(C#N)[CH-]C[NH2+]1  284 ± 3
OC1COC1>>O[C-]1C[OH+]C1  382 ± 1
FCCC1CNC1>>FCC[C-]1C[NH2+]C1  265 ± 2
C=C(C)C1=CCON1>>C=C(C)[C-]1C=CO[NH2+]1  199 ± 2
CNC[C@H]1C[C@@H](C)[C@H](O)N1>>CNC[C@H]1C[C-](C)[C@H](O)[NH2+]1  274 ± 3